Loss of ethane: 10 computed examples (electronic energies, gas phase; products apart; closed-shell steps only)

(barrier, reaction energy; kcal/mol)
CCNCCCCl | CC.N=CCCCl | 87.5 ± 2.1 | +11.0 ± 0.5
CCCNC(C)=O | C=NC(C)=O.CC | 99.9 ± 0.5 | +32.4 ± 0.5
CCC(=O)NC | CC.CN=C=O | 86.2 ± 0.4 | +17.9 ± 0.4
CCC(=O)NCCC#N | CC.N#CCCN=C=O | 87.3 ± 0.6 | +21.1 ± 0.6
CCC(=O)NCCC(=O)O | CC.O=C=NCCC(=O)O | 88.7 ± 0.7 | +20.0 ± 0.7
CC/C(S)=C(\C)[SiH2]N | CC.CC(=C=S)[SiH2]N | 72.6 ± 0.6 | +16.3 ± 0.6
CCC/C(=C\S)CCCS | C=C(C=S)CCCS.CC | 66.2 ± 0.7 | +18.1 ± 0.7
CCC(N)(CC)CC(C)O | C/C=C(\N)CC(C)O.CC | 110.4 ± 0.7 | +18.3 ± 0.7
CCCNC(=O)CS | C=NC(=O)CS.CC | 100.2 ± 0.6 | +34.4 ± 0.6
CCC(C)(C)CSSC | CC.CSSC=C(C)C | 103.0 ± 0.7 | +19.4 ± 0.6